Computed reactions, easiest found (gas phase, no zero-point energy; reactants and products apart; closed-shell steps only)

{"reactant": "N=C1C(=O)[C@H]2N=C(Cl)[C@@]12N", "reactions_kcal_mol": [{"product": "N=C1C(=O)C=NC(Cl)=C1N", "barrier": 12, "reaction_energy": -41, "error": 1, "type": "ring opening"}, {"product": "N[C@]12C=N[C@@]1(Cl)NC2=C=O", "barrier": 54, "reaction_energy": 17, "error": 1, "type": "[3,3] sigmatropic shift"}]}

* * *

{"reactant": "C=C1CC1(C)F.FCC1(P)CS1", "reactions_kcal_mol": [{"product": "C[C@]1(F)C[C@H]1CP[C@@]1(CF)CS1", "barrier": 69, "reaction_energy": -40, "error": 1, "type": "addition"}]}

* * *

{"reactant": "C=C=C(C=O)N(C)C", "reactions_kcal_mol": [{"product": "C=C1OC=C1N(C)C", "barrier": 45, "reaction_energy": 15, "error": 1, "type": "ring closure (ring of 4)"}, {"product": "C#C/C(=C/O)N(C)C", "barrier": 77, "reaction_energy": 6, "error": 1, "type": "[1,5] hydrogen shift"}]}

* * *

{"reactant": "C[C@H]1C(=O)[C@H](F)[C@H]1C#N", "reactions_kcal_mol": [{"product": "C=CC(=O)C(F)C=C=N", "barrier": 57, "reaction_energy": 22, "error": 1}, {"product": "C[C@H]1C(O)=C(F)[C@H]1C#N", "barrier": 81, "reaction_energy": 10, "error": 1}]}

* * *

{"reactant": "C=C=C(C)/N=C(/CN)OC", "reactions_kcal_mol": [{"product": "C=C(C)/C(C)=N\\C(=O)CN", "barrier": 50, "reaction_energy": -40, "error": 1, "type": "[1,5] shift of a group"}, {"product": "C=C=C(C)/N=C/CN.C=O", "barrier": 82, "reaction_energy": 17, "error": 2, "type": "loss of formaldehyde"}]}

* * *

{"reactant": "BO[C@H](Cl)OC(=S)O[C@H](C)O", "reactions_kcal_mol": [{"product": "BOC(Cl)OC(=O)S.CC=O", "barrier": 18, "reaction_energy": 8, "error": 1, "type": "loss of acetaldehyde"}, {"product": "BOC(Cl)OC(=O)S.C=CO", "barrier": 38, "reaction_energy": 17, "error": 1}]}

* * *

{"reactant": "BN(N)/C=C/O.Cc1cnoc1O", "reactions_kcal_mol": [{"product": "BN(N)C[C@H](O)[C@@]1(C)C=NOC1=O", "barrier": 24, "reaction_energy": -28, "error": 1, "type": "addition"}, {"product": "BN(N)[C@H](CO)[C@@]1(C)C=NOC1=O", "barrier": 24, "reaction_energy": -28, "error": 1, "type": "addition"}, {"product": "BN(N)[C@H](C=O)[C@]1(C)C=NO[C@H]1O", "barrier": 45, "reaction_energy": -11, "error": 1, "type": "addition"}, {"product": "BN(N)/C=C/O.CC1C=NOC1=O", "barrier": 46, "reaction_energy": -4, "error": 1, "type": "hydrogen shift, carried by another molecule"}]}

* * *

{"reactant": "CC1=C(C)C1(F)F", "reactions_kcal_mol": [{"product": "CC1=C(F)C1(C)F", "barrier": 53, "reaction_energy": 13, "error": 1, "type": "[1,3] shift of a group"}, {"product": "CC#CC(C)(F)F", "barrier": 88, "reaction_energy": -11, "error": 1}]}